Cycloaddition: 5 computed examples (electronic energies, gas phase; relative to separate molecules; ±4 kJ/mol)

reaction energy, barrier in kJ/mol
COc1ccc(C#N)cc1.O=[O+][O-] → COC1=C[C@H]2OOO[C@@]2(C#N)C=C1: -75, 77
C=[N+](C)[O-].N#COc1ccccc1 → CN1C[C@H]2C=C(OC#N)C=C[C@H]2O1: 5, 107
C#[N+][O-].N#Cc1ccncc1 → N#CC1=CC=N[C@H]2ON=C[C@@H]12: -58, 90
C=[N+](C)[O-].N#COc1ccccc1 → CN1C[C@H]2C=CC=C[C@@]2(OC#N)O1: -24, 111
N#CCc1ccccc1.O=[O+][O-] → N#CCC1=CC=C[C@H]2OOO[C@@H]12: -96, 51